Calculated barriers (gas phase, electronic energies; relative to separate molecules; closed-shell steps only)

CC(SCl)[OH:1].CCC[CH:2]=[C:3]=O>>CCC[CH2:2][C:3](=O)[O:1]C(C)SCl
broken O1-H4; formed O1-C3, H4-C2
barrier 37.0 ± 0.8 kcal/mol

CC1CC[O:1][NH:2]1.C[C:3]1=C(S)CS1>>C[C@@H](CC[O-:1])[NH:2][C@:3]1(C)SCC1=[SH+]
broken O1-N2; formed N2-C3
barrier 62.3 ± 2.2 kcal/mol

C=C(O[NH2:1])[O:2][C:3](=O)C(C)(O)Cl>>C=C(O[NH:1][C:3](=O)C(C)(O)Cl)[OH:2]
broken N1-H4, O2-C3; formed N1-C3, O2-H4
barrier 33.1 ± 0.8 kcal/mol

C=C(O[NH2:1])O[C:2](C(C)(O)Cl)=[O:3]>>C=C1O[NH:1][C@@:2]([C@](C)(O)Cl)([OH:3])O1
broken N1-H4; formed N1-C2, O3-H4
barrier 35.8 ± 0.8 kcal/mol

C=C(ON)OC(=O)[C:1](C)([OH:2])[Cl:3]>>C=C(ON)OC(=O)[C:1](C)=[O:2].[ClH:3]
broken C1-Cl3, O2-H4; formed Cl3-H4
barrier 36.4 ± 0.8 kcal/mol

C=C(ON)[O:1][C:2](=O)[C:3](C)([OH:4])[Cl:5]>>C=C(ON)[OH:1].C[C:3]([C:2](=O)[Cl:5])=[O:4]
broken O1-C2, C3-Cl5, O4-H6; formed O1-H6, C2-Cl5
barrier 45.1 ± 0.8 kcal/mol

CC#C[C@](F)(CC)[C@H:1]([NH2:2])[O:3]C>>CC#CC(F)(CC)[CH:1]=[NH:2].C[OH:3]
broken C1-O3, N2-H4; formed O3-H4
barrier 61.6 ± 0.8 kcal/mol

CC[C@@:2](C#[C:1]C)([C@H](N)OC)[F:3]>>CC[C:2](=C=[C:1](C)[F:3])C(N)OC
broken C2-F3; formed C1-F3
barrier 63.7 ± 0.8 kcal/mol

CO[C@@H](N)[C@:2](F)(C#[C:1]C)[CH2:3][CH3:4]>>COC(N)[C:2](F)=C=[CH:1]C.[CH2:3]=[CH2:4]
broken C2-C3, C4-H5; formed C1-H5
barrier 63.7 ± 0.8 kcal/mol

CC#C[C@:1](F)(CC)[C@@H:2](OC)[NH2:3]>>CC#C[CH:1](F)CC.CO[CH:2]=[NH:3]
broken C1-C2, N3-H4; formed C1-H4
barrier 104.0 ± 0.8 kcal/mol

C=C1CP1C#[CH:1].O=N/C(S)=[CH:2]/F>>C=C1C[P+]1=C=[CH:1][CH:2](F)/C(S)=N/[O-]
formed C1-C2
barrier 23.5 ± 2.2 kcal/mol

CC(C)(N)/[CH:3]=[N:2]/[NH:1]C>>CC(C)(N)[C:3]#[N:2].C[NH2:1]
broken N1-N2, C3-H4; formed N1-H4
barrier 59.6 ± 0.6 kcal/mol

CC(C)(N)/[CH:2]=N/[NH:1]C>>CC(C)(N)[CH2:2]/N=[N:1]/C
broken N1-H3; formed C2-H3
barrier 66.2 ± 0.6 kcal/mol

CC1=C[CH2:1][C:2]1=C=N>>CC(C=[CH2:1])=[C:2]=C=N
broken C1-C2
barrier 38.5 ± 0.6 kcal/mol

C(=[C:3]1CC=[C:2]1[CH3:1])=[NH:4]>>C(#[C:3]CC=[C:2]=[CH2:1])[NH2:4]
broken C1-H5, C2-C3; formed N4-H5
barrier 61.8 ± 0.5 kcal/mol

CC1=CC[C:1]1=[C:2]=[NH:3]>>CC1=CC[C:1]12[CH:2]=[N:3]2
broken N3-H4; formed C1-N3, C2-H4
barrier 62.5 ± 0.5 kcal/mol

O[C@H]1CS[C@@H:3]([O:2][CH2:1]O)C1=[S:4]>>OC1CS[CH:3]=C1[SH:4].O[CH:1]=[O:2]
broken C1-H5, O2-C3; formed S4-H5
barrier 36.8 ± 0.7 kcal/mol

O[C@H]1CS[C@@H]([O:3][CH2:2][OH:1])C1=S>>O[C@H]1CS[C@@H]([OH:3])C1=S.[O:1]=[CH2:2]
broken O1-H4, C2-O3; formed O3-H4
barrier 50.4 ± 0.7 kcal/mol

OCO[C@@H]1SC[C@H]([OH:1])[C:2]1=[S:3]>>OCO[C@@H]1SC[C@@H]2[O:1][C@:2]12[SH:3]
broken O1-H4; formed O1-C2, S3-H4
barrier 56.7 ± 2.1 kcal/mol

OC[O:1][C@H:2]1C(=S)[C@@H](O)[CH2:4][S:3]1>>OC[O:1][CH2:4]C(O)C(=S)[CH:2]=[S:3]
broken O1-C2, S3-C4; formed O1-C4
barrier 74.4 ± 0.8 kcal/mol

OCO[C@@H:1]1[S:2]C[C@H](O)[C:3]1=[S:4]>>OCO[C:1][C@@:3]1([SH:4])[C@@H](O)C[S:2]1
broken C1-S2, C1-H5; formed S2-C3, S4-H5
barrier 76.8 ± 0.7 kcal/mol

OCO[C@@H]1S[CH2:1][C@H:2]([OH:3])C1=S>>OCOC(S[CH3:1])C(=S)[CH:2]=[O:3]
broken C1-C2, O3-H4; formed C1-H4
barrier 93.2 ± 0.7 kcal/mol

C=C[C@:1]1(C)C=C[C@H:2]1N>>C=C/[C:1](C)=C/C=[CH:2]/N
broken C1-C2
barrier 20.6 ± 0.6 kcal/mol

C[C@@]1([CH:2]=[CH2:1])[CH:3]=C[C@H:4]1N>>C[C@@]12[C@H:2]([CH3:1])[C@@H:3]1C=[C:4]2N
broken C4-H5; formed C1-H5, C2-C3
barrier 60.5 ± 0.6 kcal/mol

C[C@@]1([CH:2]=[CH2:1])[CH:3]=C[C@H:4]1N>>C[C@@]12[CH2:2][CH2:1][C@@H:3]1C=[C:4]2N
broken C4-H5; formed C1-C3, C2-H5
barrier 66.3 ± 0.6 kcal/mol

C=C[C@@]1(C)[C@H]([NH2:3])[CH:2]=[CH:1]1>>C=C[C@@]1(C)[C@H]2[C@@H:2]([CH2:1]1)[NH:3]2
broken N3-H4; formed C1-H4, C2-N3
barrier 81.9 ± 0.6 kcal/mol

CC(/N=[C:1](/C)[Cl:2])O[NH2:3]>>CC1N=[C:1](C)[NH:3]O1.[ClH:2]
broken C1-Cl2, N3-H4; formed C1-N3, Cl2-H4
barrier 26.2 ± 0.6 kcal/mol

C/C(Cl)=N/[CH:1](C)[O:2]N>>CC(Cl)=[N+]=[CH:1]C.N[O-:2]
broken C1-O2
barrier 55.2 ± 2.1 kcal/mol

C/[C:1](Cl)=N/[CH:2](C)[O:3][NH2:4]>>C[CH:1](Cl)/N=[CH:2]/C.[O:3]=[NH:4]
broken C2-O3, N4-H5; formed C1-H5
barrier 57.8 ± 0.6 kcal/mol

C/[C:1](Cl)=N/[CH:2](C)[O:3][NH2:4]>>C[CH:1](Cl)/N=[CH:2]\C.[O:3]=[NH:4]
broken C2-O3, N4-H5; formed C1-H5
barrier 60.4 ± 0.6 kcal/mol

[SiH3]C1=[N:1][C@H]2N[C@@H:3]1[CH2:2]2>>[SiH3]C1=[CH:3]NC2[N:1]1[CH2:2]2
broken C2-C3; formed N1-C2
barrier 38.8 ± 2.1 kcal/mol

[SiH3][C:1]1=N[C@H:2]2C[C@@H]1[NH:3]2>>[SiH3][C@@:1]12N=[CH:2]C[C@@H]1[NH:3]2
broken C2-N3; formed C1-N3
barrier 40.8 ± 2.1 kcal/mol

C=NC(C)(C=O)[S:1][CH:2](N)N>>C=NC(C)(C=O)[S-:1].N[CH:2]=[NH2+]
broken S1-C2
barrier 24.3 ± 0.7 kcal/mol

C[C:2](C=O)(N=[CH2:1])[S:3]C(N)[NH2:4]>>C/[C:2](C=O)=N/[CH2:1][NH2+:4]C(N)[S-:3]
broken C2-S3; formed C1-N4
barrier 25.8 ± 0.7 kcal/mol

C[C:2](C=O)(N=[CH2:1])[S:3][CH:4](N)N>>C/[C:2](C=O)=N/[CH3:1].N[C:4](N)=[S:3]
broken C2-S3, C4-H5; formed C1-H5
barrier 34.0 ± 0.7 kcal/mol

C=NC(C)(SC(N)[NH2:3])[CH:1]=[O:2]>>C=N[C@]1(C)S[C@H](N)[NH:3][C@H:1]1[OH:2]
broken N3-H4; formed C1-N3, O2-H4
barrier 48.2 ± 0.7 kcal/mol